Computed reactions, easiest found (gas phase, electronic energies; relative to separate molecules; products apart, ions in contact)

{"reactant": "CC1=CC[C@](N)(O)[C@@]1(N)O", "reactions_kcal_mol": [{"product": "CC1=CCC(=O)C1(N)O.N", "barrier": 38.9, "reaction_energy": 12.0, "error": 0.7, "type": "loss of ammonia"}, {"product": "CC1=C(N)C(N)(O)C=C1.O", "barrier": 55.0, "reaction_energy": 20.0, "error": 0.7, "type": "loss of water"}, {"product": "CC1=CCC(N)(O)C1=N.O", "barrier": 58.2, "reaction_energy": 10.0, "error": 0.7, "type": "loss of water"}, {"product": "CC1=CCC(=N)C1(N)O.O", "barrier": 59.1, "reaction_energy": 15.3, "error": 0.7, "type": "loss of water"}, {"product": "C=C[C@H](C)[C@](N)(O)C(N)=O", "barrier": 63.4, "reaction_energy": -4.7, "error": 0.7}, {"product": "CC1=CC=C(O)C1(N)O.N", "barrier": 68.7, "reaction_energy": 25.2, "error": 0.7, "type": "loss of ammonia"}, {"product": "C[C@]12CC[C@](N)(O1)[C@@]2(N)O", "barrier": 78.5, "reaction_energy": 14.1, "error": 0.7}]}
{"reactant": "CCSCCO.N#CC1NS1", "reactions_kcal_mol": [{"product": "CCSCCOC(=N)C1NS1", "barrier": 51.4, "reaction_energy": -15.2, "error": 0.8, "type": "addition"}]}
{"reactant": "CC(C)C(=[NH2+])CCC(=O)O", "reactions_kcal_mol": [{"product": "CC(C)C(=N)CCC(O)=[OH+]", "barrier": 43.5, "reaction_energy": 40.0, "error": 0.7, "type": "[1,6] hydrogen shift"}, {"product": "CC(C)C1=[NH+]C(=O)CC1.O", "barrier": 45.5, "reaction_energy": 11.9, "error": 0.7, "type": "loss of water"}, {"product": "C=CC.[NH2+]=CCCC(=O)O", "barrier": 67.1, "reaction_energy": 31.9, "error": 0.7, "type": "loss of propene"}, {"product": "CC(C)C(=[NH2+])CC=C=O.O", "barrier": 82.8, "reaction_energy": 36.1, "error": 0.7, "type": "loss of water"}]}
{"reactant": "CC(O)/N=C1\\CC=CO1", "reactions_kcal_mol": [{"product": "C/C=N/c1ccco1.O", "barrier": 54.3, "reaction_energy": 2.9, "error": 0.6, "type": "loss of water"}]}
{"reactant": "Cl[SiH]1CCC2N=CC3[OH+][B-]231", "reactions_kcal_mol": [{"product": "OB1/C=C\\N=C\\CC[SiH]1Cl", "barrier": 12.0, "reaction_energy": -46.9, "error": 0.7}, {"product": "O[C@H]1B[Si@@H](Cl)C/C=C/N=C\\1", "barrier": 23.3, "reaction_energy": 15.1, "error": 0.7}, {"product": "Cl[SiH]1CCC2=NC=C[OH+][BH-]21", "barrier": 44.8, "reaction_energy": 0.8, "error": 0.7}]}
{"reactant": "NP1[C@H](F)[C@H]1C=C=O", "reactions_kcal_mol": [{"product": "NP1C(=O)C=CC1F", "barrier": 31.5, "reaction_energy": -28.4, "error": 0.6, "type": "[1,3] shift of a group"}, {"product": "N=PC(F)/C=C\\C=O", "barrier": 37.5, "reaction_energy": 4.2, "error": 0.6}, {"product": "OC1=C[C@@H]2[C@@H](F)P2N1", "barrier": 37.7, "reaction_energy": -13.0, "error": 0.6}, {"product": "O=C1C[C@@H]2[C@@H](F)P2N1", "barrier": 45.8, "reaction_energy": -36.4, "error": 0.6}, {"product": "F.NP1C=C1C=C=O", "barrier": 65.8, "reaction_energy": 10.5, "error": 0.6, "type": "loss of hydrogen fluoride"}]}
{"reactant": "C[C@]12CC[C@](O)(C1)C(=O)O2", "reactions_kcal_mol": [{"product": "C=C1CCC(O)(C(=O)O)C1", "barrier": 54.9, "reaction_energy": 8.4, "error": 0.5}, {"product": "CC1=CCC(O)(C(=O)O)C1", "barrier": 57.1, "reaction_energy": 5.3, "error": 0.4}, {"product": "CC1(O[C]O)CCC(=O)C1", "barrier": 60.1, "reaction_energy": 46.9, "error": 0.4}, {"product": "CC1(C)CCC(=O)C(=O)O1", "barrier": 88.5, "reaction_energy": 10.5, "error": 0.4}, {"product": "CCC1(C)CC(=O)C(=O)O1", "barrier": 89.4, "reaction_energy": 8.4, "error": 0.4}]}
{"reactant": "C=C=C=NCCl.S[C@H]1C[C@@]12NS2", "reactions_kcal_mol": [{"product": "C=C/C(=N\\CCl)S[C@H]1C[C@@]12NS2", "barrier": 24.4, "reaction_energy": -49.5, "error": 0.8, "type": "addition"}]}